Easiest reactions found, calculated (electronic energies, gas phase; reactants and products apart; closed-shell steps only)

reaction, barrier, reaction energy (kcal/mol)
[SiH3]C1OCCS1>>C1CS[SiH2]CO1,52 ± 1,-21 ± 1
[SiH3]C1OCCS1>>[SiH3]/C=[O+]\CC[S-],67 ± 2,+65 ± 2
[SiH3]C1OCCS1>>[SiH3]/C=[O+]/CC[S-],67 ± 2,+63 ± 2
[SiH3]C1OCCS1>>C1CS1.O=C[SiH3],72 ± 1,+29 ± 1
[SiH3]C1OCCS1>>CC=O.[SiH3]C=S,74 ± 1,+21 ± 1
[SiH3]C1OCCS1>>C=CSC(O)[SiH3],76 ± 1,+11 ± 1
[SiH3]C1OCCS1>>C=COC([SiH3])S,77 ± 2,+15 ± 1
CC1(C)CCC=C1Br>>C.CC1=C(Br)C=CC1,77 ± 1,+16 ± 1
CC1(C)CCC=C1Br>>C[C@]12CCC[C@@]1(Br)C2,85 ± 2,+6 ± 1
Cc1csc(=O)n1C.N[SiH](O)CCl>>CC1=CS[C@](O)(O[Si@H](N)CCl)N1C,32 ± 1,+15 ± 1
Cc1csc(=O)n1C.N[SiH](O)CCl>>C/C(=C/SC=O)N(C)[Si](N)(O)CCl,49 ± 1,-4 ± 1
Cc1csc(=O)n1C.N[SiH](O)CCl>>CC1=CS[C@](O)(N[Si@H](O)CCl)N1C,51 ± 1,+14 ± 1
Cc1csc(=O)n1C.N[SiH](O)CCl>>CN/C(C)=C\SC(=O)N[SiH](O)CCl,56 ± 1,0 ± 1
C[C@]1(CS)CC[C@@H]1N>>C/C(=C\N)CS.C=C,66 ± 2,+20 ± 1
C[C@]1(CS)CC[C@@H]1N>>CCC(N)/C(C)=C/S,68 ± 1,-5 ± 1
C[C@]1(CS)CC[C@@H]1N>>CC1(CS)C=CC1.N,76 ± 1,+21 ± 1
C[C@]1(CS)CC[C@@H]1N>>C=S.C[C@@H]1CC[C@@H]1N,80 ± 1,+30 ± 1
C[C@]1(CS)CC[C@@H]1N>>CCC(C)(C=N)CS,90 ± 1,-6 ± 1
CC1(O)CCOCS1>>CC(=O)CCOCS,49 ± 1,+7 ± 1
CC1(O)CCOCS1>>C/C(O)=C\COCS,64 ± 1,+17 ± 1
CC1(O)CCOCS1>>C=C(O)CCOCS,66 ± 1,+18 ± 1
CC1(O)CCOCS1>>C=C.CC(=O)SCO,66 ± 1,+15 ± 1
CC1(O)CCOCS1>>CC1=CCOCS1.O,71 ± 1,+13 ± 1
CC1(O)CCOCS1>>C=C1CCOCS1.O,73 ± 1,+15 ± 1
CC1(O)CCOCS1>>C=CC(C)(O)SCO,79 ± 1,+11 ± 1
CC1(O)CCOCS1>>C[C-]1CCOC[S+]1O,80 ± 1,+46 ± 1
CC1(O)CCOCS1>>CCOCSC(C)=O,86 ± 1,+1 ± 1
CC1(O)CCOCS1>>C.O=C1CCOCS1,89 ± 1,+6 ± 1
O=CCC/C=C/O>>C=COC(O)C=C,45 ± 1,+15 ± 1
O=CCC/C=C/O>>O=CCCCC=O,61 ± 1,-9 ± 1
O=CCC/C=C/O>>O[C@H]1O[C@@H]2CC[C@H]12,65 ± 1,+19 ± 1
O=CCC/C=C/O>>OC1C=CCCO1,65 ± 1,-6 ± 1
O=CCC/C=C/O>>O[C@H]1C=CC[C@H]1O,65 ± 1,-6 ± 1
O=CCC/C=C/O>>O/C=C/C/C=C/O,72 ± 1,+9 ± 1
O=CCC/C=C/O>>OC1=CCCC1O,82 ± 1,-10 ± 1
C/C=C(\CCC)OC(=O)C=O>>CC/C=C1\OC(=O)[C@H](O)[C@@H]1C,36 ± 1,-18 ± 1
C/C=C(\CCC)OC(=O)C=O>>CC=C=CCC.O=CC(=O)O,58 ± 1,+25 ± 1
C=C/N=C(/C)Cl.NCS/C=C/O>>C/C(Cl)=N/[C@H](C)[C@@H](C=O)SCN,28 ± 1,-31 ± 1